Calculated reactions, lowest barriers found (gas phase, no zero-point energy; relative to separate molecules; from a machine-learned potential, ±0.9 kcal/mol)

CCOOC#N.O=C(O)N1C=NN1
1. CCOOC(=N)OC(=O)N1C=NN1; barrier 13.1 kcal/mol   ΔE = -17.5 kcal/mol